Hydrogen transfer between molecules: 12 computed examples (gas phase, electronic energies; relative to separate molecules; products in contact; closed-shell steps only; from a machine-learned potential)

(reaction energy, barrier; kcal/mol)
C=CN(C)C.N#CC(=O)O → CC=[N+](C)C.N#CC(=O)[O-]: -10 ± 1, 4 ± 1
CC1=CP1.CN(/C=C\[O-])[S+]=O → CC1=C[P-]1.CN(CC=O)[S+]=O: +7 ± 2, 20 ± 2
CCO.N#CCN → CC[O-].[NH+]#CCN: +68 ± 1, 74 ± 1
Br.CS(=O)C#N → C[S+](O)C#N.[Br-]: +6 ± 1, 6 ± 1
CN(C)C.N#CCC(=O)O → C[NH+](C)C.N#C/C=C(\[O-])O: -4 ± 1, 7 ± 1
C#CNC1=CN1.NNCCN=S → C#CNC1=C[N-]1.NNCCN=[SH+]: -5 ± 2, 7 ± 2
B1CC=C=CN1.N=N/C=N/O → B1CC=CC=[NH+]1.N=N/C=N/[O-]: -5 ± 2, 15 ± 1
CS.N#C[N+](=O)[O-] → C[S-].N#C[N+](=O)O: +29 ± 2, 34 ± 2
CNC.N#CCC(=O)O → C[NH2+]C.N#C/C=C(\[O-])O: -5 ± 1, 10 ± 1
BC(C)N=C.O=c1nno[nH]1 → BC(C)[NH+]=C.[O-]c1nnon1: -9 ± 1, -7 ± 1
C#[N+][O-].N#CS → C#[N+]O.N#C[S-]: +23 ± 1, 24 ± 1
C=CN(C)C.CS(=O)(=O)C#N → C=S(=O)([O-])C#N.CC=[N+](C)C: +20 ± 1, 26 ± 1